Lowest calculated barriers found (electronic energies, gas phase; ±0.6 kcal/mol)

Start: C=C=CC(=C=S)CC

| product | barrier (kcal/mol) | reaction energy (kcal/mol) |
|---|---|---|
| C=C1C=C(CC)C1=S | 25.1 | -13.3 |
| C#CCSC#CCC | 41.2 | +19.7 |
| C#C/C=C(\C=S)CC | 47.0 | -3.9 |
| C#CC1C(S)=C1CC | 50.0 | +29.4 |
| C=C/C=C1/C(=S)C1C | 52.3 | +7.5 |